Isomers, calculated energies in kJ/mol (electronic energies, gas phase; best shapes found)

CC1CNC(=O)N1C  0
COC1=NC(C)CN1  99 ± 2
COC(=N)N=C(C)C  125 ± 2
C=CCNC(=N)OC  162 ± 2
C/C=N/C(=N\C)OC  175 ± 2
COC1=N[C-](C)C[NH2+]1  368 ± 2
C[OH+]C1=NC(C)C[N-]1  377 ± 2

C/C=C1/CC[C@@H](C[C@H](C)O)S1  0
C=C1C[C@@H](O)C[C@H](C)[C@H](C)S1  27 ± 3
C=C(CC(C)O)S/C(C)=C\C  84 ± 3

C[C+]1C(C)CC12CC2  0
C=C1CC1(C)[C+](C)C  16 ± 1
C#CCC(C)[C+](C)C  61 ± 1

CB(Cl)CC(=O)C(C)N  0
CCB(Cl)C(=O)C(C)N  53 ± 3
CB1O[C@@]1(CCl)[C@@H](C)N  103 ± 3
CC(N)[B-](C)(C#[O+])CCl  135 ± 3
CB(CCl)C(=O)C(C)N  155 ± 3
CB(CCl)[C@@]1(O)C[C@@H]1N  209 ± 3

NC1CC(=S)N=C1O  0
O=C1N[C@@]2(S)C[C@@H]1N2  92 ± 2
O[C@@]12C[C@@H]1NC(S)=N2  98 ± 2
O[C@@]12N=C(S)C[C@@H]1N2  105 ± 2
OC1=N[C@@]2(S)C[C@@H]1N2  153 ± 2
OC1=[NH+][C@@]2([S-])C[C@@H]1N2  259 ± 2

CC1=CN[C@@H]2S[C@@H]2C1  0
C[C@@H]1C=N[C@H]2S[C@H]2C1  5 ± 2
CC1=CN=CC(S)C1  5 ± 2
CC1=CC(S)CN=C1  7 ± 2
CC1C=NC=C(S)C1  8 ± 2
CC1(S)C=NC=CC1  10 ± 2
C=C1C=NCC(S)C1  11 ± 2
C[C@@]12CN=C[C@@H](C1)S2  24 ± 2
C[C@@]12C=NC[C@@H](C1)S2  26 ± 2